Calculated barriers for different R in [R]C=COCC=C ([3,3] sigmatropic shift) (electronic energies, gas phase; lowest routes found)

R = cyclobutyl: C=CCO/C=C/C1CCC1 → C=CCC(C=O)C1CCC1

barrier, reaction energy (kcal/mol)
- hydroxy  26.4 ± 0.3  -22.9 ± 0.3
- dimethylamino  26.4 ± 0.6  -16.8 ± 0.6
- acetoxy  27.5 ± 0.4  -21.0 ± 0.4
- trifluoromethoxy  27.6 ± 0.8  -21.2 ± 0.8
- mercapto  28.7 ± 0.5  -18.9 ± 0.5
- acetamido  29.3 ± 0.7  -19.7 ± 0.7
- 4-pyridyl  30.1 ± 0.9  -14.4 ± 0.8
- carboxymethyl  30.1 ± 0.4  -18.1 ± 0.4
- methyl  30.2 ± 0.3  -17.6 ± 0.3
- phenyl  30.2 ± 0.5  -15.5 ± 0.5
- 2-oxopropyl  30.4 ± 0.5  -18.5 ± 0.4
- aminomethyl  30.5 ± 0.6  -18.4 ± 0.6
- vinyl  30.6 ± 0.3  -12.7 ± 0.3
- isopropenyl  30.7 ± 0.4  -13.1 ± 0.4
- allyl  30.8 ± 0.4  -17.2 ± 0.4
- 2-furyl  30.8 ± 0.5  -13.2 ± 0.4
- cyclopropyl  30.8 ± 0.4  -17.9 ± 0.4
- isopropyl  31.2 ± 0.4  -16.4 ± 0.4
- oxiranyl  31.2 ± 0.4  -16.8 ± 0.4
- tert-butyl  31.2 ± 0.4  -15.7 ± 0.4
- cyano  31.3 ± 0.6  -11.5 ± 0.6
- dimethylphosphino  31.6 ± 0.6  -15.9 ± 0.6
- H  31.6 ± 0.3  -17.5 ± 0.2
- carbamoyl  32.0 ± 0.6  -15.7 ± 0.6
- acetyl  32.1 ± 0.4  -12.4 ± 0.4
- methoxycarbonyl  32.1 ± 0.4  -11.1 ± 0.4
- trimethylsilyl  32.3 ± 0.7  -16.5 ± 0.7
- dihydroxyboryl  32.8 ± 0.6  -15.6 ± 0.6
- 4-fluorophenyl  33.6 ± 0.9  -15.4 ± 0.9
- 4-cyanophenyl  34.2 ± 1.0  -14.2 ± 1.0
- cyclobutyl  34.6 ± 0.4  -17.2 ± 0.4
- methylthio  35.4 ± 0.6  -17.9 ± 0.6
- propargyl  35.7 ± 0.4  -17.9 ± 0.4
- formyl  35.8 ± 0.3  -10.1 ± 0.3
- carboxy  36.1 ± 0.4  -11.2 ± 0.4
- hydroxymethyl  36.5 ± 0.3  -19.6 ± 0.3